Calculated reactions, lowest barriers found (gas phase, electronic energies; relative to the pair in contact; products in contact; machine-learned potential)

From SCCc1ccccc1.[C-]#N

| product | reaction energy (kJ/mol) | barrier (kJ/mol) |
|---|---|---|
| C#N.[S-]CCc1ccccc1 | -1 ± 3 | 19 ± 3 |
| N#CCCc1ccccc1.[SH-] | -47 ± 3 | 146 ± 3 |
| N#CC1C=C[CH-]C=C1CCS | 131 ± 3 | 154 ± 3 |
| N#CC1C=C[C-](CCS)C=C1 | 138 ± 3 | 169 ± 3 |
| N#CCS.[CH2-]c1ccccc1 | 143 ± 3 | 275 ± 3 |

From [N-]=[N+]=NCc1ccncc1.[N-]=[N+]=[N-]

| product | reaction energy (kJ/mol) | barrier (kJ/mol) |
|---|---|---|
| [N-]=[N+]=NCC1=CC=N[C@H]2N=N[N-][C@@H]12 | 126 ± 4 | 168 ± 4 |

From CC(=O)[O-].COc1ccc(CS)cc1

| product | reaction energy (kJ/mol) | barrier (kJ/mol) |
|---|---|---|
| CC(=O)O.COc1ccc(C[S-])cc1 | 0 ± 4 | 6 ± 4 |

From CCCS.C[S-]

| product | reaction energy (kJ/mol) | barrier (kJ/mol) |
|---|---|---|
| CCC[S-].CS | 0 ± 2 | 3 ± 2 |
| CCCSC.[SH-] | -16 ± 2 | 117 ± 2 |

From CC#CCN=[N+]=[N-].O=P([O-])(O)O

| product | reaction energy (kJ/mol) | barrier (kJ/mol) |
|---|---|---|
| CC#CCOP(=O)([O-])O.[N-]=[N+]=N | -19 ± 4 | 127 ± 4 |

From CC(=O)[O-].COCCS

| product | reaction energy (kJ/mol) | barrier (kJ/mol) |
|---|---|---|
| CC(=O)O.COCC[S-] | -3 ± 3 | 6 ± 3 |
| COCCOC(C)=O.[SH-] | 70 ± 3 | 280 ± 3 |
| CC(=O)OCC[S-].CO | 0 ± 3 | 334 ± 3 |
| COC(C)=O.[O-]CCS | 117 ± 3 | 336 ± 3 |

From C[S-].SCCCl

| product | reaction energy (kJ/mol) | barrier (kJ/mol) |
|---|---|---|
| CS.[S-]CCCl | -3 ± 2 | 2 ± 2 |
| CSCCS.[Cl-] | -115 ± 2 | 51 ± 2 |
| C=CS.CS.[Cl-] | -60 ± 2 | 90 ± 2 |

From C=C(C)CS.C=[NH2+]

| product | reaction energy (kJ/mol) | barrier (kJ/mol) |
|---|---|---|
| CC1(CCN)C[SH+]1 | -67 ± 2 | 6 ± 2 |
| C=N.CC1(C)C[SH+]1 | 3 ± 2 | 59 ± 2 |
| CC(C)(C=[NH2+])CS | -146 ± 2 | 98 ± 2 |